Easiest reactions found, calculated (electronic energies, gas phase; reactants and products apart; closed-shell steps only; ±0.9 kcal/mol)

reaction, reaction energy, barrier (kcal/mol)
N[C@H]1C[C@]1(F)Br.O[C@@H]1C[C@H]1SS >> Br.NC1C=C1F.O=CCCSS  +26  69